Lowest calculated barriers found (electronic energies, gas phase; machine-learned potential, ±0.5 kcal/mol)

Reactant: CC1(C)SC=C1Br
Product: CC(C)=C(Br)C=S
Reaction energy: -0.2 kcal/mol
Barrier: 29.3 kcal/mol

Reactant: CC1(C)SC=C1Br
Product: C=C(C)C(Br)C=S
Reaction energy: 3.5 kcal/mol
Barrier: 76.8 kcal/mol